Lowest calculated barriers found (electronic energies, gas phase; reactants and products apart; from a machine-learned potential, ±0.8 kcal/mol)

{
 "reactant": "O[P+](O)(OCC1CCC1)[O][Al-]([Cl])([Cl])[Cl]",
 "reactions_kcal_mol": [
  {
   "product": "O=P([OH2+])(OCC1CCC1)[O][Al-]([Cl])([Cl])[Cl]",
   "barrier": 48.0,
   "reaction_energy": 29.7,
   "type": "[1,3] hydrogen shift"
  },
  {
   "product": "C=C1CCC1.O[P+](O)(O)[O][Al-]([Cl])([Cl])[Cl]",
   "barrier": 50.7,
   "reaction_energy": 17.3
  },
  {
   "product": "CCC/C=C/O[P+](O)(O)[O][Al-]([Cl])([Cl])[Cl]",
   "barrier": 105.0,
   "reaction_energy": -2.9
  }
 ]
}

{
 "reactant": "CC(=S)CNO.CNCC(C)=S",
 "reactions_kcal_mol": [
  {
   "product": "CN/C=C(\\C)SSC(C)CNO",
   "barrier": 15.7,
   "reaction_energy": -27.0,
   "type": "addition"
  },
  {
   "product": "C=C(CNO)SC(C)(S)CNC",
   "barrier": 18.2,
   "reaction_energy": -12.3,
   "type": "addition"
  }
 ]
}

{
 "reactant": "CCC(C)(O)/C(=C/N)NOC",
 "reactions_kcal_mol": [
  {
   "product": "CCC(C)(O)C(=N)C=N.CO",
   "barrier": 21.7,
   "reaction_energy": -24.2,
   "type": "loss of methanol"
  },
  {
   "product": "CCC(C)=O.CON/C=C\\N",
   "barrier": 66.7,
   "reaction_energy": 13.1
  },
  {
   "product": "C=C.CON/C(CN)=C(\\C)O",
   "barrier": 67.0,
   "reaction_energy": 25.8,
   "type": "loss of ethylene"
  },
  {
   "product": "C.CCC(=O)/C(=C/N)NOC",
   "barrier": 82.4,
   "reaction_energy": 0.5,
   "type": "loss of methane"
  },
  {
   "product": "CC.CON/C(=C\\N)C(C)=O",
   "barrier": 84.7,
   "reaction_energy": 2.6,
   "type": "loss of ethane"
  }
 ]
}